Calculated reactions, lowest barriers found (gas phase, electronic energies; products apart; machine-learned potential, ±3 kJ/mol)

**CC[C@@H]1C[BH2-][OH+][C@]1(C)N**
→ CCC1C[BH2-][O+]=C1C.N: ΔE = +25 kJ/mol, barrier 119 kJ/mol
→ C.CCC1C[BH2-]OC1=[NH2+]: ΔE = -31 kJ/mol, barrier 303 kJ/mol
→ CCCC[BH2-][OH+]C(C)=N: ΔE = +67 kJ/mol, barrier 404 kJ/mol

---

**C=CP(C)C(O)(Cl)BO**
→ C=CP(C)C(O)B(O)Cl: ΔE = -130 kJ/mol, barrier 95 kJ/mol
→ C=CP(C)C(=O)BO.Cl: ΔE = +52 kJ/mol, barrier 125 kJ/mol
→ C/C=P/C.O=C(Cl)BO: ΔE = +42 kJ/mol, barrier 142 kJ/mol
→ CP1CCOC1(Cl)BO: ΔE = -55 kJ/mol, barrier 274 kJ/mol

---

**C=C(C)OC(C)(O)Cl**
→ C=C(C)OC(C)=O.Cl: ΔE = -17 kJ/mol, barrier 75 kJ/mol
→ CC(=O)Cl.CC(C)=O: ΔE = -40 kJ/mol, barrier 110 kJ/mol
→ C=C(C)O.CC(=O)Cl: ΔE = +7 kJ/mol, barrier 175 kJ/mol
→ C=C(O)Cl.CC(C)=O: ΔE = +47 kJ/mol, barrier 208 kJ/mol